Calculated reactions, lowest barriers found (electronic energies, gas phase; reactants and products apart; closed-shell steps only; from a machine-learned potential)

reaction, reaction energy, barrier (kJ/mol)
C=C=C(Br)OCl.CNC(C)CO>>C=C(OCC(C)NC)C(=O)Br.Cl,-322 ± 4,22 ± 9
NC=C=C(N)OC=O>>N=CC#CN.O=CO,59 ± 2,89 ± 2
NC=C=C(N)OC=O>>N=C=C=CN.O=CO,49 ± 2,104 ± 2
NC=C=C(N)OC=O>>NC#CC(N)OC=O,11 ± 2,117 ± 2
NC=C=C(N)OC=O>>C=O.NC#CC(N)=O,60 ± 2,224 ± 2
C[C@@H]1C[C@@H](Cl)[C@@H](O)N(C)C1>>CNC[C@H](C)C[C@@H](Cl)C=O,71 ± 3,186 ± 3
C[C@@H]1C[C@@H](Cl)[C@@H](O)N(C)C1>>CC(CCCl)CN(C)C=O,-10 ± 3,344 ± 3
CCO[C@@H](CC)[C@@H](N)CC>>C/C=C/C(N)CC.CCO,67 ± 3,283 ± 3
CCO[C@@H](CC)[C@@H](N)CC>>CC/C=C(/N)CC.CCO,53 ± 3,309 ± 3
CCO[C@@H](CC)[C@@H](N)CC>>C.C=[O+][C-](CC)C(N)CC,279 ± 3,401 ± 3